Computed reactant, transition state and product (gas phase, electronic energies; ±0.6 kcal/mol)

C[C@H]1[SiH2][C@]1(C)N(C)C → C[C@H]1[SiH-][C@]1(C)[NH+](C)C ([1,3] hydrogen shift)

Reactant (Å):
C -0.112 0.590 -2.512
C -0.232 -0.442 -1.413
Si 1.146 -1.557 -0.873
C 0.319 -0.142 0.011
C 1.025 1.188 0.200
N -0.625 -0.553 1.032
C -1.747 0.363 1.160
C -0.009 -0.800 2.321
H 0.915 0.921 -2.660
H -0.454 0.171 -3.457
H -0.716 1.475 -2.298
H -1.212 -0.903 -1.345
H 2.476 -1.322 -1.460
H 0.887 -2.942 -0.463
H 0.324 2.026 0.152
H 1.536 1.224 1.161
H 1.778 1.347 -0.571
H -2.184 0.540 0.178
H -2.507 -0.084 1.800
H -1.464 1.333 1.593
H 0.804 -1.515 2.203
H 0.394 0.107 2.794
H -0.752 -1.223 2.997

Transition state (Å), 43.1 kcal/mol above it:
C 0.235 0.701 -2.546
C -0.217 -0.246 -1.454
Si 0.983 -1.624 -0.892
C 0.368 0.003 -0.074
C 0.922 1.343 0.322
N -0.480 -0.684 0.947
C -1.857 -0.208 1.092
C 0.185 -0.790 2.244
H 1.321 0.804 -2.562
H -0.063 0.318 -3.521
H -0.192 1.701 -2.432
H -1.280 -0.458 -1.506
H 2.193 -1.522 -1.765
H -0.184 -1.888 0.367
H 0.129 2.061 0.562
H 1.592 1.275 1.178
H 1.496 1.760 -0.501
H -2.348 -0.191 0.126
H -2.396 -0.878 1.759
H -1.871 0.799 1.517
H 1.167 -1.231 2.082
H 0.296 0.189 2.710
H -0.406 -1.431 2.896

Product (Å), at 27.4 kcal/mol:
C -0.021 0.617 -2.536
C -0.123 -0.464 -1.483
Si 1.295 -1.713 -0.994
C 0.452 -0.206 -0.109
C 1.033 1.142 0.225
N -0.514 -0.689 0.963
C -1.736 0.137 1.106
C 0.151 -0.911 2.265
H 1.007 0.960 -2.644
H -0.326 0.222 -3.504
H -0.647 1.490 -2.321
H -1.116 -0.917 -1.463
H 2.424 -0.872 -1.555
H -0.779 -1.613 0.613
H 0.283 1.938 0.322
H 1.636 1.122 1.133
H 1.702 1.428 -0.582
H -2.176 0.266 0.123
H -2.434 -0.356 1.778
H -1.453 1.102 1.514
H 1.019 -1.538 2.081
H 0.454 0.049 2.668
H -0.544 -1.394 2.947

Bond lengths, start to saddle to product (Å; atoms in order): Si3–H14 1.47, 1.74, 2.63; N6–H14 3.20, 1.37, 1.02